Calculated reaction energies (gas phase, electronic energies; products apart; closed-shell steps only; from a machine-learned potential)

Reactions of COC[OH+]CS(C)=O

| product | reaction energy (kcal/mol) | kind |
|---|---|---|
| [CH2-][S+](O)C[OH+]COC | +21.3 ± 0.6 | [1,3] hydrogen shift |

Reactions of CPCC#N

| product | reaction energy (kcal/mol) | kind |
|---|---|---|
| C=C=N.C=P | +55.9 ± 0.3 |  |
| C=C=NPC | +21.6 ± 0.3 | [1,3] shift of a group |
| CP1CC1=N | +28.0 ± 0.4 |  |
| C=[PH](C)C#N | +35.1 ± 0.3 | [1,2] shift of a group |
| CPC=C=N | +23.8 ± 0.4 |  |
| C/P=C\C#N.[H][H] | +34.4 ± 0.3 | loss of hydrogen |

Reactions of C[C@@]1(O)C=N[C@@H]1N

| product | reaction energy (kcal/mol) | kind |
|---|---|---|
| C/C(O)=C/N=C/N | -21.8 ± 0.5 | ring opening |
| [C-]#[N+][C@H](N)[C@H](C)O | -5.7 ± 0.5 |  |
| CC(O)(C=N)C=N | -11.3 ± 0.5 |  |
| C=NC(N)C(C)=O | -12.8 ± 0.5 |  |
| C[C@@]12O[C@@H]1N[C@@H]2N | +14.9 ± 0.5 |  |

Reactions of [OH+]=C/C=C\c1ccc(C(F)(F)F)cc1

| product | reaction energy (kcal/mol) | kind |
|---|---|---|
| O=CC[CH+]c1ccc(C(F)(F)F)cc1 | +10.1 ± 1.0 | [1,3] hydrogen shift |

Reactions of C=CCC(CN)[SiH2]N

| product | reaction energy (kcal/mol) | kind |
|---|---|---|
| C=CC.N/C=C\[SiH2]N | +11.3 ± 0.6 | loss of propene |
| C[C@@H]1C[C@@H]([SiH2]N)CN1 | -13.7 ± 0.6 |  |
| C[C@@H]1C[C@H]([SiH2]N)CN1 | -14.0 ± 0.6 |  |
| N[SiH2]C1CCCNC1 | -15.3 ± 0.6 |  |
| C=CC.NC/C=[SiH]\N | +37.4 ± 0.6 | loss of propene |
| NCC1CCCN[SiH2]1 | -12.2 ± 0.6 |  |
| C=CCC[SiH2]N.C=N | +21.1 ± 0.6 |  |

Reactions of CS(=O)CP

| product | reaction energy (kcal/mol) | kind |
|---|---|---|
| [CH2-][S+](C)OP | +22.1 ± 0.4 | [1,3] shift of a group |
| C[S+](O)[CH-]P | +24.0 ± 0.3 | [1,3] hydrogen shift |
| C=P.C[SH]=O | +32.9 ± 0.3 |  |
| [CH2-][S+](O)CP | +28.5 ± 0.3 | [1,3] hydrogen shift |
| CSCPO | -32.8 ± 0.4 |  |
| C=O.CSP | -1.8 ± 0.3 | loss of formaldehyde |